[1,5] hydrogen shift, calculated (electronic energies, gas phase)

reaction energy in eV
N#CC(=O)C(=S)C#CO | N#CC(=O)C(S)=C=C=O | -0.84 ± 0.03
CC/C=C(/C)C=O | C/C=C\C(C)=C/O | +0.30 ± 0.01
O=C/C=N\C(=O)C(=O)O | O=C=C/N=C(\O)C(=O)O | +0.20 ± 0.03
CCOC1=C(O)CC(O)=C1 | CCOC1=CC(O)C=C1O | -0.10 ± 0.02
CC1=C(N)N=CCC1 | CC1=CCCN=C1N | -0.27 ± 0.02
C=CC1=C(O)C1(C)OC | C/C=C1/C(=O)C1(C)OC | -0.21 ± 0.02